Calculated relative energies of isomers, kJ/mol (gas phase, no zero-point energy; best shapes found; ±2 kJ/mol)

isomer,energy
O=CSC1C=CC1,0
C=C/C=C/OC=S,3
C1=C[C@H]2OCS[C@@H]12,15
S=COC1C=CC1,41

isomer,energy
N#CC1C=CC=C1,0
N#C[C@H]1[C@H]2C=C[C@@H]12,188
N#CCC1=CC=C1,254

isomer,energy
CC#CC(=O)/C=C(/C)O,0
CC#C/C(O)=C/C(C)=O,1
C=C=C=C(O)CC(C)=O,92
C/C=C1/O/C1=C\C(C)=O,121

isomer,energy
C/C(C=N)=C/[SiH2]O,0
CC1=C(O)N[SiH2]C1,13
CC1=C[SiH2]NC1O,13
C/C(=C/[SiH3])C(N)=O,54
C/C(=C/[SiH3])C(=N)O,108
CC1(C[SiH3])N=C1O,235

isomer,energy
NCC1=CCC=C1,0
NCC1C=CC=C1,7
NC/C=C1\C=CC1,122
NC[C@H]1[C@@H]2C=C[C@@H]21,200

isomer,energy
C/C=C(\C)N(C)[SiH](S)CC,0
C[C@@H]1[C@@H](C)N(S)[Si@@H](C)[C@H]1C,22
CC/C(C)=[N+](/[S-])[SiH](C)CC,63
C/C=C(\C)N(S)[SiH](C)CC,87

isomer,energy
C=C(F)/C=C1/SC1OC,0
C=C(F)C#CC(S)OC,68
C=C=C=C(F)C(S)OC,103
COC=C=C=C(F)CS,104

isomer,energy
FC1C=CC=C1,0
F/C=C1/C=CC1,104
F[C@H]1[C@H]2C=C[C@@H]12,182

isomer,energy
C[C@@H]1OCC2=NOC[C@H]21,0
C[C@@H]1OC=C(N=O)[C@H]1C,31
CC1=C(N=O)COC1C,53

isomer,energy
CC[C@@H](Cl)[C@]1(S)CS1,0
CCC(Cl)C(=S)CS,3
CC/C(Cl)=C(\S)CS,5